Easiest reactions found, calculated (gas phase, electronic energies; relative to separate molecules; products apart, ions in contact; closed-shell steps only; from a machine-learned potential)

CC1=NC1C=N.CC1=NSOC1

| product | barrier (kcal/mol) | reaction energy (kcal/mol) |
|---|---|---|
| C=C1COSN1[C@@H](N)[C@H]1N=C1C | 34.0 ± 0.8 | -0.7 ± 0.9 |
| CC1=NC/1=C/NC1(C)COSN1 | 47.4 ± 0.9 | 3.8 ± 0.9 |

C=C(C)/C(=C\C)C(N)SC

| product | barrier (kcal/mol) | reaction energy (kcal/mol) |
|---|---|---|
| C=CC(=C(C)C)C(N)SC | 39.0 ± 0.7 | 2.3 ± 0.7 |
| C=C(C)/C(=C/N)CC.C=S | 42.2 ± 0.7 | 21.2 ± 0.7 |
| CS[C@@H](N)C1=C(C)C[C@H]1C | 46.6 ± 0.7 | 5.2 ± 0.7 |
| C=C(C)C1(C(N)SC)CC1 | 76.0 ± 2.1 | 8.8 ± 0.7 |
| C.C=C=C(C=C)C(N)SC | 94.4 ± 0.7 | 34.5 ± 0.7 |
| C=C(C)/C=C\C.CSC=N | 100.5 ± 0.7 | 16.5 ± 0.7 |

CC/C=C(\NP)OCCl

| product | barrier (kcal/mol) | reaction energy (kcal/mol) |
|---|---|---|
| CC[C@@H]1CO[C@@]1(Cl)NP | 56.3 ± 0.6 | -3.0 ± 0.6 |
| CCC/C(=[NH+]/[PH-])OCCl | 57.0 ± 2.1 | 16.2 ± 0.6 |
| CCC=C=NP.OCCl | 60.1 ± 0.7 | 22.4 ± 0.6 |
| C/C=C/C(NP)OCCl | 62.2 ± 2.1 | 0.0 ± 0.6 |
| CCC(P)C(=N)OCCl | 65.5 ± 0.6 | -9.7 ± 0.6 |
| C.C=C/C(=N/P)OCCl | 69.1 ± 0.6 | 13.2 ± 0.6 |

C=CS/C(=N\S)OC

| product | barrier (kcal/mol) | reaction energy (kcal/mol) |
|---|---|---|
| CO[C@@]1(N=S)S[C@@H]1C | 40.1 ± 0.6 | 20.3 ± 2.1 |
| COC1=NSC(C)S1 | 45.7 ± 2.1 | -25.9 ± 0.6 |
| COC1=NSCCS1 | 46.8 ± 2.1 | -22.6 ± 0.6 |
| CO/C(CC=S)=N/S | 59.3 ± 0.6 | -3.2 ± 0.6 |
| C#C.COC(=S)NS | 67.0 ± 0.6 | 30.7 ± 0.6 |

C[C@@H]1O[C@]1(C)N(C)OCl

| product | barrier (kcal/mol) | reaction energy (kcal/mol) |
|---|---|---|
| C=N[C@@]1(C)O[C@H]1C.OCl | 51.7 ± 0.6 | -11.8 ± 0.6 |
| C=CC(C)(O)[N+](C)=O.[Cl-] | 61.3 ± 0.6 | -8.0 ± 0.6 |

C=CCC1(Cl)CC1=C

| product | barrier (kcal/mol) | reaction energy (kcal/mol) |
|---|---|---|
| C=CCCC1=C(Cl)C1 | 45.5 ± 0.6 | 14.1 ± 0.6 |
| ClC12C=C1CCCC2 | 48.4 ± 0.6 | -6.7 ± 0.6 |
| C[C@@H]1CC2=C[C@]2(Cl)C1 | 50.7 ± 0.6 | 7.1 ± 0.6 |
| C=C/C=C1\CC1=C.Cl | 60.8 ± 0.6 | 19.9 ± 0.6 |
| ClC1=C2CCC(C1)C2 | 62.4 ± 0.6 | 1.0 ± 0.6 |
| C=CCC1=CC1=C.Cl | 66.4 ± 0.6 | 31.9 ± 0.6 |
| C=C[C@@H]1[C@]2(C)C[C@]12Cl | 71.1 ± 2.1 | 6.4 ± 0.6 |
| C1=CC2=C(CC1)C2.Cl | 80.4 ± 2.2 | 20.2 ± 0.6 |

CNCCC(C)CF

| product | barrier (kcal/mol) | reaction energy (kcal/mol) |
|---|---|---|
| C=C(C)CCNC.F | 64.1 ± 0.6 | 10.8 ± 0.6 |
| C=CC(C)CF.CN | 68.6 ± 0.6 | 18.4 ± 0.6 |

CC1CBN1

| product | barrier (kcal/mol) | reaction energy (kcal/mol) |
|---|---|---|
| B=N.C=CC | 43.7 ± 0.3 | 23.5 ± 0.3 |
| CC1=[NH+][BH2-]C1 | 56.8 ± 0.4 | 19.0 ± 0.3 |

CC1=NCS1.FC1NOC1=S

| product | barrier (kcal/mol) | reaction energy (kcal/mol) |
|---|---|---|
| C[C@@]1(S[C@H]2ON[C@H]2F)N=CS1 | 37.4 ± 0.8 | -6.7 ± 0.8 |
| CC1SCN1SC1=C(F)NO1 | 49.4 ± 0.8 | 16.9 ± 0.8 |

C[C@@H]1[C@@H](C)[C@]2(C)C=CC[C@H]1S2

| product | barrier (kcal/mol) | reaction energy (kcal/mol) |
|---|---|---|
| C=C/C=C(/C)[C@H](C)[C@@H](C)C=S | 56.8 ± 0.8 | 34.9 ± 0.8 |
| C[C@H]1[C@H]2C[C@@H]3C[C@](C)(S2)[C@@]31C | 75.4 ± 2.1 | 1.6 ± 0.8 |
| C.CC1=C[C@]2(C)C=CC[C@H]1S2 | 92.6 ± 2.1 | 22.9 ± 0.8 |
| CC1=C=CC[C@@H](S)[C@H](C)[C@H]1C | 95.7 ± 0.8 | 43.5 ± 0.8 |

CC(=O)OO/C=C(/C)O

| product | barrier (kcal/mol) | reaction energy (kcal/mol) |
|---|---|---|
| CC(=O)OC(C)(O)C=O | 10.8 ± 0.4 | -70.2 ± 0.4 |

O[C@@H]1C[C@@H]1C1CC1

| product | barrier (kcal/mol) | reaction energy (kcal/mol) |
|---|---|---|
| CC(C=O)C1CC1 | 63.4 ± 0.3 | -20.2 ± 0.3 |